Loss of methanol: 6 computed examples (gas phase, no zero-point energy; products apart; closed-shell steps only; machine-learned potential, ±3 kJ/mol)

(barrier, reaction energy; kJ/mol)
CCCC#CC(C)(Cl)OC | CCC=C=C=C(C)Cl.CO | 315 | 112
CO[C@H]1C[C@@](C)(Cl)[C@@H]1O | CC1(Cl)CC=C1O.CO | 317 | 81
COC(C)(O)CPC | CO.CPCC(C)=O | 187 | 38
CN/C=N/C(C)OC | CO.C[CH-][N+]#CNC | 252 | 193
CCCC#CC(C)(Cl)OC | C=C(Cl)C#CCCC.CO | 314 | 85
C#CNC(C)(S)OC | C#C/N=C(\C)S.CO | 215 | 39